Isomers by computed energy, kcal/mol (gas phase, electronic energies; best shapes found; ±0.7 kcal/mol)

isomer,energy
C[C@@H]1[C@@H](O)NC(=O)[C@@]1(C)S,0.0
CCC(C)(SC=O)C(N)=O,5.3
C[C@H](C=O)[C@](C)(S)C(N)=O,11.6
C[C@@H]1[C@@H](O)OC(=N)[C@@]1(C)S,15.7
C/C(=C\O)C(C)(S)C(N)=O,19.9
C[C@H](C=O)[C@](C)(S)C(=N)O,26.7